Calculated barriers for different R in [R]CC=NO ([1,2] hydrogen shift) (electronic energies, gas phase; closed-shell steps only; lowest routes found; from a machine-learned potential)

R = cyano: N#CC/C=N/O → N#CC/C=[NH+]/[O-]

R,barrier / eV,reaction energy / eV
H,2.41 ± 0.01,+0.43 ± 0.01
trimethylsilyl,2.46 ± 0.02,+0.54 ± 0.02
isopropyl,2.50 ± 0.02,+0.52 ± 0.02
2-hydroxyethyl,2.51 ± 0.02,+0.47 ± 0.02
4-chlorophenyl,2.52 ± 0.03,+0.54 ± 0.03
4-cyanophenyl,2.52 ± 0.04,+0.57 ± 0.04
methoxycarbonyl,2.53 ± 0.02,+0.50 ± 0.02
acetamido,2.54 ± 0.02,+0.47 ± 0.02
cyano,2.55 ± 0.02,+0.62 ± 0.02
carbamoyl,2.67 ± 0.02,+0.49 ± 0.02